Loss of water, calculated (gas phase, electronic energies; products apart; closed-shell steps only; ±0.6 kcal/mol)

(reaction energy; kcal/mol)
CCCC(C)(O)C=C=N>>C=C(C=C=N)CCC.O  11
O=C1CC(O)NS1>>O.O=C1CC=NS1  7
N=C(O)/C=C(Cl)\C(P)=N\O>>N#C/C=C(Cl)\C(P)=N\O.O  9
CCC(=O)C1(O)CC1(N)N>>CCC(=O)C1=CC1(N)N.O  41
OC1C=CCC(Cl)=C1>>Clc1ccccc1.O  -21
CC(CNO)NO>>CC(=N)CNO.O  -29